Calculated relative energies of isomers, kcal/mol (gas phase, no zero-point energy; best shapes found; ±0.6 kcal/mol)

isomer,energy
CC#CC[SiH](O)C=O,0.0
CC1=C=C(O)[SiH2]CO1,49.0
CC#CC(O)[SiH2]C=O,49.7
CC#CC(O)/[SiH]=C\O,72.2